Loss of dimethylamine, calculated reaction energy (electronic energies, gas phase; products apart; closed-shell steps only; machine-learned potential, ±0.7 kcal/mol)

reaction energy in kcal/mol
C#CCC[C@H](O)[C@@H](O)N(C)C>>C#CCCC(O)C=O.CNC  16.4
C[C@H](O)[C@H](O)N(C)C>>CC(O)C=O.CNC  15.9
CC(=O)CC[C@H](O)[C@@H](O)N(C)C>>CC(=O)CCC(O)C=O.CNC  16.5
CCC(C)(NN)N(C)C>>CC/C(C)=N\N.CNC  5.8
C[C@H](O)C[C@H](ON)N(C)C>>CC(O)/C=C/ON.CNC  25.9
CCC(C)(NN)N(C)C>>C=C(CC)NN.CNC  14.7